Calculated start, saddle point and product (electronic energies, gas phase; ±0.5 kcal/mol)

C#C/C(C=C)=C/S → C#C/C(C=S)=C/C ([1,5] hydrogen shift)

Reactant (Å):
C -1.03 1.54 -2.35
C -0.47 0.92 -1.48
C 0.15 0.16 -0.43
C -0.76 -0.71 0.34
C -0.76 -0.83 1.67
C 1.48 0.28 -0.27
S 2.55 -0.57 0.82
H -1.51 2.09 -3.12
H -1.49 -1.25 -0.25
H -1.48 -1.48 2.16
H -0.08 -0.27 2.30
H 2.02 0.96 -0.91
H 1.64 -1.42 1.31

Transition state (Å), 22.5 kcal/mol above it:
C -1.02 1.53 -2.45
C -0.52 0.98 -1.50
C 0.06 0.35 -0.35
C -0.74 -0.53 0.42
C -0.35 -1.06 1.65
C 1.45 0.33 -0.24
S 2.37 -0.47 0.92
H -1.46 2.01 -3.29
H -1.62 -0.92 -0.08
H -0.93 -1.89 2.04
H 0.03 -0.39 2.41
H 1.99 0.74 -1.08
H 0.99 -1.26 1.36

Product (Å), at -1.5 kcal/mol:
C -0.91 1.48 -2.50
C -0.46 0.91 -1.53
C 0.12 0.25 -0.40
C -0.69 -0.44 0.44
C -0.30 -1.24 1.64
C 1.57 0.39 -0.30
S 2.55 -0.00 0.94
H -1.32 1.97 -3.35
H -1.74 -0.43 0.18
H -1.14 -1.85 1.96
H -0.00 -0.58 2.46
H 2.02 0.83 -1.19
H 0.56 -1.87 1.43

Bond lengths, start to saddle to product (Å; atoms in order): S7-H13 1.34, 1.65, 2.77; C5-H13 2.50, 1.38, 1.09